Ring closure (ring of 4), calculated (gas phase, no zero-point energy; machine-learned potential, ±0.7 kcal/mol)

(barrier; kcal/mol)
C=C(OC(=S)Cl)C(=C=S)CC | CCC1=C(OC(=S)Cl)CC1=S | 30
C=N/C(=C/F)CC1SN1C | CN1S[C@@H]1CC1=NC[C@H]1F | 35
BCC(=C=C)C(=C)C | BCC1=C(C)CC1=C | 35
C=C(F)/C(PC=O)=C(\C)Cl | CC1(Cl)CC(F)=C1PC=O | 38
C=C(O)C(=C)Cl | OC1=C(Cl)CC1 | 42
C=C(F)/C=C(\O)C(=C)C | C=C(F)C1CC(C)=C1O | 45